Isomers, calculated energies in kJ/mol (gas phase, electronic energies; best shapes found)

| isomer | energy |
|---|---|
| C/C=C1/OCC(=S)C1=S | 0 |
| CC#CC(=S)/C(S)=C\O | 51 ± 3 |
| CC#CC(=S)C(=S)CO | 95 ± 3 |
| CC=C=C1SOCC1=S | 109 ± 3 |
| C=C=C=C(S)C(=S)CO | 137 ± 3 |
| CC1OCC(=S)C2=C1S2 | 171 ± 3 |
| CC=C=C([S-])C(=S)C=[OH+] | 190 ± 9 |

---

| isomer | energy |
|---|---|
| CCC1(C)C=CC(=S)C(C)=C1 | 0 |
| C=C1C(=S)C[C@@H]2[C@H]1[C@]2(C)CC | 82 ± 3 |
| CCC1(C)C=C=C(S)C(C)=C1 | 223 ± 3 |

---

| isomer | energy |
|---|---|
| C[C@]1(C=O)C(=O)[C@@]1(C)O | 0 |
| CC1=C(OC=O)C1(C)O | 31 ± 2 |
| C/C(O)=C(\C)[C]OC=O | 48 ± 2 |

---

| isomer | energy |
|---|---|
| C/C=C1\O[C@H](C)[C@](F)(CC)S1 | 0 |
| C#CS[C@@](F)(CC)[C@@H](C)OC | 188 ± 3 |
| CO[C@H](C)[C@]1(F)CCC[C]S1 | 222 ± 3 |
| CC[C@]1(F)S[C]CCO[C@@H]1C | 227 ± 3 |
| CC[C@]1(F)S[C]CC[C@H]1OC | 229 ± 3 |

---

| isomer | energy |
|---|---|
| C=C=C=CCC(=O)S | 0 |
| C#CC(=C)OC(C)=S | 25 ± 3 |
| C#CC(=C)OC(=C)S | 86 ± 3 |
| SC12C=C=C(CC1)O2 | 255 ± 3 |

---

| isomer | energy |
|---|---|
| NC=C1CC(Cl)C1 | 0 |
| N/C=C1\CC1CCl | 51 ± 2 |
| C=C1[C@@H](CCl)[C@H]1N | 71 ± 2 |

---

| isomer | energy |
|---|---|
| C[C@@H]1O[C@H](Cl)O[C@H](S)[C@H]1O | 0 |
| C/C=C(\O)[C@@H](S)O[C@H](O)Cl | 28 ± 3 |
| C[C@H](O[C@@H](O)Cl)[C@H](O)C=S | 34 ± 3 |
| C=C[C@H](O)[C@@H](S)O[C@H](O)Cl | 49 ± 3 |
| C[C@@H](C=O)O[C@H](Cl)OCS | 53 ± 3 |

---

| isomer | energy |
|---|---|
| C[C@@H](Br)[C@@H]1CN=C(Cl)N=N1 | 0 |
| CC1(Br)CCN=C(Cl)N=N1 | 27 ± 3 |
| C[C@@]1(Br)[C@@H]2CN=C(Cl)NN21 | 30 ± 3 |
| CC1(Br)[C-]2CN=C(Cl)N[NH+]21 | 235 ± 3 |

---

| isomer | energy |
|---|---|
| CC1=N[C@@H](C)[C@H](SC#N)S1 | 0 |
| C=C1N[C@@H](C)[C@H](SC#N)S1 | 54 ± 3 |
| CC(=S)/N=C(/C)CSC#N | 69 ± 3 |
| CC(=S)N(C#N)C(C)C=S | 104 ± 3 |
| C=C=N[C@@H](C)[C@@H](S)SC#N | 150 ± 3 |

---

| isomer | energy |
|---|---|
| C[C@@H]1CO[C@@H](O)C1 | 0 |
| C[C@@H]1OC[C@@H](C)O1 | 29 ± 1 |
| C=COCC(C)O | 86 ± 1 |